Lowest calculated barriers found (gas phase, no zero-point energy; relative to separate molecules; machine-learned potential, ±0.8 kcal/mol)

reactant: C=COC.O=C=NCOC(F)(F)F
product: COC(C)C(=O)/N=C/OC(F)(F)F
barrier: 42.6 kcal/mol
reaction energy: -15.0 kcal/mol

reactant: C=COC.O=C=NCOC(F)(F)F
product: CO/C=C/C(O)=N\COC(F)(F)F
barrier: 55.5 kcal/mol
reaction energy: -9.2 kcal/mol

reactant: C=COC.O=C=NCOC(F)(F)F
product: C[OH+][CH-]CC(N=C=O)OC(F)(F)F
barrier: 91.0 kcal/mol
reaction energy: 55.1 kcal/mol

reactant: C=COC.CP(C)CN=C=O
product: COCCC(=O)/N=C\P(C)C
barrier: 36.6 kcal/mol
reaction energy: -8.9 kcal/mol

reactant: C=COC.CP(C)CN=C=O
product: COC(C)C(=O)/N=C\P(C)C
barrier: 41.1 kcal/mol
reaction energy: -9.7 kcal/mol

reactant: C=COC.CP(C)CN=C=O
product: CO/C=C/C(=O)NCP(C)C
barrier: 51.5 kcal/mol
reaction energy: -21.5 kcal/mol

reactant: C=COC.O=C=NCCF
product: COCCC(=O)/N=C\CF
barrier: 41.1 kcal/mol
reaction energy: -8.6 kcal/mol

reactant: C=COC.O=C=NCCF
product: COC(C)C(=O)/N=C/CF
barrier: 44.3 kcal/mol
reaction energy: -7.8 kcal/mol

reactant: C=COC.O=C=NCCF
product: CO[C@H](C)[C@@H](F)CN=C=O
barrier: 92.1 kcal/mol
reaction energy: -25.4 kcal/mol

reactant: C=COC.O=C=NCCF
product: COCCC(F)CN=C=O
barrier: 98.5 kcal/mol
reaction energy: -23.0 kcal/mol